Calculated relative energies of isomers, kJ/mol (gas phase, electronic energies; best shapes found; from a machine-learned potential, ±3 kJ/mol)

| isomer | energy |
|---|---|
| N=C(Cl)CC(=O)OC=O | 0 |
| N=C(Cl)C(=O)COC=O | 49 |
| O=CONC1(Cl)CC1=O | 315 |